Computed barriers and reaction energies (gas phase, no zero-point energy; reactants and products apart; from a machine-learned potential, ±0.6 kcal/mol)

C=C1C[CH:2](S)[CH2:1]1.F[Si@H]1[S:3][C@H:4]1Cl>>C=C1C[C:2](S)=[CH:1]1.F[SiH]([SH:3])[CH2:4]Cl
broken C1-H5, C2-H6, S3-C4; formed H5-S3, H6-C4
energy change -14 kcal/mol   Ea = 41 kcal/mol

---

NBNSC1=N[C:1](=O)[CH2:2]1>>NBNSC(N=[C:1]=O)=[CH2:2]
broken C1-C2
energy change -12 kcal/mol   Ea = 24 kcal/mol

NBNS[C:1]1=[N:2][C:3](=O)[CH2:4]1>>NBNS[C:1]#[N:2].O=[C:3]=[CH2:4]
broken C1-C4, N2-C3
energy change 16 kcal/mol   Ea = 49 kcal/mol

NB[NH:1]S[C:2]1=[N:3]C(=O)C1>>NB[N:1]1S[C:2]12CC(=O)[NH:3]2
broken N1-H4; formed N1-C2, N3-H4
energy change 9 kcal/mol   Ea = 70 kcal/mol

NBN[S:1][C:2]1=NC(=O)[CH2:3]1>>NBN[S:1][CH2:3]C(=O)[N+]#[C-:2]
broken S1-C2, C2-C3; formed S1-C3
energy change 9 kcal/mol   Ea = 81 kcal/mol

---

CC1C([SH:1])=[C:2]1Cl.c1c[nH:4]sc1=[S:3]>>CC1[C-]([SH+:1][S:3]c2cc[n:4]s2)[CH:2]1Cl
broken N4-H5; formed S1-S3, C2-H5
energy change -7 kcal/mol   Ea = 17 kcal/mol

CC1C([SH:1])=[C:2]1Cl.S=c1s[nH][cH:4][cH:3]1>>C[C@H]1C(=[S:1])[C@:2]1(Cl)[C@@H:4]1NSC(=S)[CH2:3]1
broken S1-H5; formed C2-C4, H5-C3
energy change -29 kcal/mol   Ea = 23 kcal/mol

C[CH:1]1C(Cl)=[C:2]1S.c1c[c:4](=[S:3])s[nH]1>>C[C:1]1=C(Cl)[C@@:2]1(S)[S:3][C@H:4]1C=CNS1
broken C1-H5; formed C2-S3, H5-C4
energy change -4 kcal/mol   Ea = 29 kcal/mol

CC1[C:1](S)=[C:2]1Cl.c1[nH]sc(=[S:3])[cH:4]1>>C[C@H]1[C@:1](S)([S:3]C2=[C:4]=CNS2)[C@H:2]1Cl
broken C4-H5; formed C1-S3, C2-H5
energy change 0 kcal/mol   Ea = 31 kcal/mol

CC1C([SH:1])=[C:2]1Cl.S=c1s[nH][cH:4][cH:3]1>>C[C@H]1C(=[S:1])[C@:2]1(Cl)[C@@H:3]1C(=S)SN[CH2:4]1
broken S1-H5; formed C2-C3, H5-C4
energy change -23 kcal/mol   Ea = 34 kcal/mol

---

OC(/C=C\c1cccc[cH:2]1)=[O:1]>>OC1=CC=C2C=CC=C[CH:2]2[O:1]1
formed O1-C2
energy change 34 kcal/mol   Ea = 41 kcal/mol

O=C(/C=C\[c:2]1cccc[cH:3]1)[OH:1]>>O=C1C=C[C:2]2(C=CC=C[CH2:3]2)[O:1]1
broken O1-H4; formed O1-C2, C3-H4
energy change 22 kcal/mol   Ea = 68 kcal/mol

O=C(/C=C\[c:2]1cccc[cH:3]1)[OH:1]>>O=C1C=C[C@@H:2]2C=CC=C[C@H:3]2[O:1]1
broken O1-H4; formed O1-C3, C2-H4
energy change 27 kcal/mol   Ea = 81 kcal/mol